Loss of hydrogen fluoride, calculated barrier and reaction energy (electronic energies, gas phase; products apart; closed-shell steps only; machine-learned potential, ±2 kJ/mol)

barrier, reaction energy in kJ/mol
C#CC(=S)C(N)(F)C(C)C>>C#CC(=S)C(=N)C(C)C.F  186  49
C/N=C/CC(F)(F)F>>C/N=C/C=C(F)F.F  304  116
C/N=C(\CN)CF>>C=NC(=C)CN.F  202  39
BC[C@H](C)[C@](C)(O)F>>BCC(C)C(=C)O.F  226  95
C=C(C)/C(N)=C(/F)S>>C=C(C)C(N)=C=S.F  219  58
C/N=C(/CCO)C(F)F>>C=N/C(=C/F)CCO.F  313  67
C[C@H]1C(=O)C[C@@H]1F>>CC1=CCC1=O.F  251  52
C/N=C(/CCF)C(C)C>>C=C/C(=N/C)C(C)C.F  251  53
CO/C(C)=C\C(O)SF>>CO/C(C)=C\C(O)=S.F  228  -78
O=C1CCP(F)C1>>F.O=C1CC=PC1  277  159